Partners for COC(=O)OCOC(F)(F)F: lowest computed barriers found (gas phase, no zero-point energy; reactants and products apart; closed-shell steps only; ±4 kJ/mol)

- hydrogen cyanide → COC(=O)O/C=N\COC(F)(F)F (barrier 257 kJ/mol, reaction energy -32 kJ/mol)
- hydrogen fluoride → COC(O)(F)OCOC(F)(F)F (barrier 144 kJ/mol, reaction energy 23 kJ/mol)
- dimethylamine → CNC(=O)OCOC(F)(F)F.COC (barrier 332 kJ/mol, reaction energy -2 kJ/mol)
- phosphaethene → COPCC(=O)OCOC(F)(F)F (barrier 173 kJ/mol, reaction energy -120 kJ/mol)
- hydrogen sulfide → COC(O)(S)OCOC(F)(F)F (barrier 173 kJ/mol, reaction energy 51 kJ/mol)
- phosphine → COC(O)(P)OCOC(F)(F)F (barrier 273 kJ/mol, reaction energy 47 kJ/mol)
- water → COC(O)(O)OCOC(F)(F)F (barrier 202 kJ/mol, reaction energy 24 kJ/mol)
- hydrazine → CO.NNC(=O)OCOC(F)(F)F (barrier 187 kJ/mol, reaction energy -14 kJ/mol)
- methanol → COC(O)(OC)OCOC(F)(F)F (barrier 173 kJ/mol, reaction energy 16 kJ/mol)
- silane → COC(O[SiH3])OCOC(F)(F)F (barrier 181 kJ/mol, reaction energy -88 kJ/mol)
- N,N-dimethylvinylamine → COC(=O)OC(CCN(C)C)OC(F)(F)F (barrier 397 kJ/mol, reaction energy -101 kJ/mol)